Easiest reactions found, calculated (gas phase, no zero-point energy; reactants and products apart; closed-shell steps only; machine-learned potential)

reaction, reaction energy, barrier (kJ/mol)
C/N=C(/C)C(C)OC >> C=C(NC)C(C)OC  1 ± 2  272 ± 2
C/N=C(/C)C(C)OC >> C=N/C(C)=C/C.CO  72 ± 2  295 ± 2
CC1=NC(O)=NN(C)C1 >> CC1=NC(=O)NN(C)C1  -6 ± 3  178 ± 3
CC1=NC(O)=NN(C)C1 >> CC1=[NH+]C([O-])=NN(C)C1  88 ± 3  183 ± 3
CC1=NC(O)=NN(C)C1 >> CC1=CN(C)NC(O)=N1  30 ± 3  217 ± 3
CC1=NC(O)=NN(C)C1 >> C=NC/C(C)=N\C(=N)O  -15 ± 3  322 ± 3
C=C/C(O)=C\C(C)OC >> C/C=C(O)\C=C(/C)OC  -21 ± 2  165 ± 2
C=C/C(O)=C\C(C)OC >> C/C=C(O)\C=C(\C)OC  -19 ± 2  174 ± 2
C=C/C(O)=C\C(C)OC >> CO[C@H](C)[C@@H]1CC=C1O  34 ± 2  210 ± 2
C=C/C(O)=C\C(C)OC >> C/C=C/C(O)=C\COC  6 ± 2  210 ± 2
C=C/C(O)=C\C(C)OC >> C=CC(O)/C=C/C.C=O  80 ± 2  216 ± 2
C=C/C(O)=C\C(C)OC >> C=CC(=O)CC(C)OC  -37 ± 2  243 ± 2
C=C/C(O)=C\C(C)OC >> C=CC(=O)/C=C\C.CO  37 ± 2  267 ± 2
C=C/C(O)=C\C(C)OC >> C=C=C(O)/C=C\C.CO  142 ± 2  302 ± 2
C/C=C(/O)Br.C=C1BC(O)=C1 >> C=C1CC(=[OH+])[BH-]1C(C)C(=O)Br  -93 ± 3  0 ± 3
C/C=C(/O)Br.C=C1BC(O)=C1 >> CC1=CC(=O)B1.CCC(=O)Br  -126 ± 3  108 ± 3
BC(=C=C(C)O)C(O)OC >> BC#CC(C)O.COC=O  -5 ± 3  165 ± 3
BC(=C=C(C)O)C(O)OC >> C[OH+][BH2-]C(=C=C(C)O)C=O  -65 ± 3  191 ± 3
BC(=C=C(C)O)C(O)OC >> BC=C=C(C)O.COC=O  6 ± 3  243 ± 3
BC(=C=C(C)O)C(O)OC >> BC(=C=C=O)C(O)OC.C  78 ± 3  400 ± 3
N=C(N)/C(F)=C/F >> NC1=C(F)C(F)N1  85 ± 2  203 ± 2
N=C(N)/C(F)=C/F >> N.N#C/C(F)=C/F  67 ± 2  284 ± 2
N=C(N)/C(F)=C/F >> NC1=NC1(F)CF  62 ± 2  306 ± 9
N=C(N)/C(F)=C/F >> F/C=C\F.N=C=N  103 ± 2  362 ± 2
N=C(N)/C(F)=C/F >> F.NC1=NC/1=C\F  179 ± 2  380 ± 2